[1,3] hydrogen shift, calculated barrier and reaction energy (electronic energies, gas phase; closed-shell steps only)

barrier, reaction energy in kJ/mol
CNC(C=O)/N=C(\C)O | CNC(C=O)NC(C)=O | 137 ± 3 | -52 ± 3
CO/C(=C(/N)O)C(C)C | CO/C(=C(/[NH3+])[O-])C(C)C | 171 ± 3 | 112 ± 3
CC(C)(C)C(Cl)C[S-] | CC(C)(C)[C-](Cl)CS | 196 ± 2 | 179 ± 2
CCC(Cl)C[S-] | CC[C-](Cl)CS | 204 ± 2 | 184 ± 2
CCS/N=C/C(CC)N=S | CCS/N=C/C(CC)=N/S | 219 ± 9 | -103 ± 9
C=C(C)c1ccc(S(C)=O)[nH]1 | C=C(C)c1ccc([S+]([CH2-])O)[nH]1 | 219 ± 3 | 117 ± 3
ONC1=NCCC1 | O/N=C1\CCCN1 | 219 ± 2 | -21 ± 2
OC(Cl)C[S-] | O[C-](Cl)CS | 237 ± 2 | 196 ± 1
C=C(N)C1=COC(C)C1 | CC(=N)C1=COC(C)C1 | 262 ± 3 | -22 ± 3
C/C=N/COC#N | C=CNCOC#N | 292 ± 2 | 8 ± 2
CC1=NC(C)CS1 | C=C1NC(C)CS1 | 298 ± 2 | 51 ± 2
CC(=O)Nc1ccc[nH]1 | C/C([O-])=N/C1=CC=C[NH2+]1 | 321 ± 3 | 211 ± 3
N#Cc1ccc(C/C(=N/[N+]#N)[O][Al-]([Cl])([Cl])[Cl])cc1 | N#Cc1ccc(/C=C(\N[N+]#N)[O][Al-]([Cl])([Cl])[Cl])cc1 | 332 ± 5 | 129 ± 5
OC1CCCOP1 | [OH2+]C1CCCO[P-]1 | 343 ± 2 | 340 ± 2